[R]C#N with cyclopentadiene ([4+2] cycloaddition): computed barriers against R (gas phase, electronic energies; relative to separate molecules; lowest routes found; machine-learned potential, ±0.7 kcal/mol)

R = carboxy: C1=CCC=C1.N#CC(=O)O → O=C(O)C1=N[C@@H]2C=C[C@H]1C2

barrier, kcal/mol
C1=CCC=C1.N#CC(=O)O → O=C(O)C1=N[C@@H]2C=C[C@H]1C2: 19.4
C1=CCC=C1.N#CCC#N → N#CCC1=N[C@@H]2C=C[C@H]1C2: 22.1
C1=CCC=C1.N#CO → OC1=N[C@@H]2C=C[C@H]1C2: 22.9
C1=CCC=C1.N#CCO → OCC1=N[C@@H]2C=C[C@H]1C2: 23.4
C1=CCC=C1.N#CN → NC1=N[C@@H]2C=C[C@H]1C2: 24.0
C1=CCC=C1.CN(C)C#N → CN(C)C1=N[C@@H]2C=C[C@H]1C2: 25.0
C1=CCC=C1.N#CC1CO1 → C1=C[C@H]2C[C@@H]1C([C@@H]1CO1)=N2: 25.5
C#CCC#N.C1=CCC=C1 → C#CCC1=N[C@@H]2C=C[C@H]1C2: 25.9
C1=CCC=C1.C=C(C)C#N → C=C(C)C1=N[C@@H]2C=C[C@H]1C2: 26.3
C1=CCC=C1.N#CC1CC1 → C1=C[C@H]2C[C@@H]1C(C1CC1)=N2: 27.5
C1=CCC=C1.N#Cc1ccccc1 → C1=C[C@H]2C[C@@H]1C(c1ccccc1)=N2: 27.6
C1=CCC=C1.N#Cc1ccc(Cl)cc1 → Clc1ccc(C2=N[C@@H]3C=C[C@H]2C3)cc1: 27.6
C1=CCC=C1.N#CC1CCC1 → C1=C[C@H]2C[C@@H]1C(C1CCC1)=N2: 28.5
C1=CCC=C1.C[Si](C)(C)C#N → C[Si](C)(C)C1=N[C@@H]2C=C[C@H]1C2: 28.7